Computed reactions, easiest found (gas phase, electronic energies; relative to separate molecules; products apart, ions in contact; closed-shell steps only)

Reactions of C[C@@H](O)[C@@H](C)CCS

| product | reaction energy (kJ/mol) | barrier (kJ/mol) | kind |
|---|---|---|---|
| C=CC(C)CCS.O | +59 ± 2 | 297 ± 2 | loss of water |
| C/C=C(\C)CCS.O | +49 ± 2 | 300 ± 2 | loss of water |
| C=S.CC(C)C(C)O | +108 ± 2 | 367 ± 9 |  |
| CC=O.CCCCS | +56 ± 2 | 372 ± 2 | loss of acetaldehyde |

Reactions of CCOC1=CON1C

| product | reaction energy (kJ/mol) | barrier (kJ/mol) | kind |
|---|---|---|---|
| CCO/C(C=O)=N\C | -266 ± 2 | 74 ± 9 | ring opening |
| CCO/C(C=O)=N/C | -268 ± 2 | 94 ± 9 | ring opening |
| C=C.CN1OCC1=O | -37 ± 2 | 160 ± 3 | loss of ethylene |
| CCOC1[C]ON1C | +152 ± 2 | 237 ± 2 | [1,2] hydrogen shift |

Reactions of C=NSC#CC.COCOSBr

| product | reaction energy (kJ/mol) | barrier (kJ/mol) | kind |
|---|---|---|---|
| C=NS/C(OCOC)=C(\C)SBr | -165 ± 4 | 139 ± 4 |  |
| C=NS/C(SBr)=C(/C)OCOC | -171 ± 4 | 225 ± 4 |  |

Reactions of OC1OC=C1Br

| product | reaction energy (kJ/mol) | barrier (kJ/mol) | kind |
|---|---|---|---|
| O=C/C(Br)=C/O | -124 ± 2 | 58 ± 2 | ring opening |

Reactions of C=C(C)C(N)(Br)CNC

| product | reaction energy (kJ/mol) | barrier (kJ/mol) | kind |
|---|---|---|---|
| C=C(C)C(=[NH2+])CNC.[Br-] | +38 ± 3 | 77 ± 3 | dissociation |

Reactions of NC(=O)C1(O[SiH3])CO1

| product | reaction energy (kJ/mol) | barrier (kJ/mol) | kind |
|---|---|---|---|
| NC(=O)C(=O)CO[SiH3] | -64 ± 2 | 113 ± 2 |  |
| N=C(O)C1(O[SiH3])CO1 | +55 ± 2 | 206 ± 2 | [1,3] hydrogen shift |
| O=C1N[SiH2]OC12CO2.[H][H] | -1 ± 2 | 236 ± 2 | loss of hydrogen |
| NC(=O)C(=O)OC[SiH3] | 0 ± 2 | 268 ± 2 |  |
| NC1(O[SiH3])COC1=O | -6 ± 2 | 278 ± 2 |  |

Reactions of C=C(O)CC(=C)ON

| product | reaction energy (kJ/mol) | barrier (kJ/mol) | kind |
|---|---|---|---|
| C=C(C)ON.C=C=O | +64 ± 2 | 135 ± 2 | loss of ketene |
| C=C1CC(C)(O)NO1 | -71 ± 2 | 233 ± 2 |  |
| NO[C@@]12CC[C@]1(O)C2 | +85 ± 2 | 280 ± 9 |  |
| C#CO.C=C(C)ON | +204 ± 2 | 343 ± 2 |  |

Reactions of C/C(=N/N)C1OP1

| product | reaction energy (kJ/mol) | barrier (kJ/mol) | kind |
|---|---|---|---|
| C/C(=C/PO)N=N | -48 ± 2 | 113 ± 2 |  |
| CC(/C=[PH+]/[O-])=N/N | -42 ± 2 | 131 ± 9 | ring opening |
| C/C(=C\PO)N=N | -29 ± 2 | 150 ± 2 |  |

Reactions of CC(C#N)CS.NN1[C@@H](O)[C@@H]1Cl

| product | reaction energy (kJ/mol) | barrier (kJ/mol) | kind |
|---|---|---|---|
| C[C@H](CS)C(=N)NN1[C@@H](O)[C@@H]1Cl | -41 ± 4 | 241 ± 4 | addition |

Reactions of CN(C)[C@@]1(C)S[C@H]1C#N

| product | reaction energy (kJ/mol) | barrier (kJ/mol) | kind |
|---|---|---|---|
| C=C(C(S)C#N)N(C)C | +14 ± 3 | 146 ± 3 |  |
| C/C(=C(\S)C#N)N(C)C | -13 ± 3 | 164 ± 3 |  |
| CC(C(=S)C#N)N(C)C | +16 ± 3 | 199 ± 3 |  |
| CC(C#N)C(=S)N(C)C | -69 ± 3 | 297 ± 9 |  |

Reactions of O=C1NON1Br

| product | reaction energy (kJ/mol) | barrier (kJ/mol) | kind |
|---|---|---|---|
| O=[NH+]/C([O-])=N/Br | +7 ± 9 | 78 ± 9 | ring opening |
| N=C=O.O=NBr | -217 ± 2 | 93 ± 9 | retro-[2+2] cycloaddition |
| O=[NH+]/C([O-])=N\Br | +24 ± 9 | 112 ± 9 | ring opening |
| BrC12NON1O2 | +170 ± 2 | 186 ± 2 |  |

Reactions of C/C(ON)=C(\F)N1CC1O

| product | reaction energy (kJ/mol) | barrier (kJ/mol) | kind |
|---|---|---|---|
| CC(ON)/C(F)=N/CC=O | -120 ± 3 | 108 ± 3 |  |
| C/C([O-])=C(\F)[N+]1(N)CC1O | +3 ± 3 | 124 ± 9 | [1,4] shift of a group |
| [CH2-][N+](=C\O)/C(F)=C(/C)ON | +126 ± 3 | 222 ± 3 | ring opening |
| C=C(ON)/C(F)=N/C(C)O | -111 ± 3 | 273 ± 3 |  |